Easiest reactions found, calculated (gas phase, electronic energies; products apart, ions in contact; closed-shell steps only; from a machine-learned potential)

Reactions of CCC[C@@H](O)[C@@](C)(C#N)NC
* CCC[C@H]1OC(=N)[C@@]1(C)NC, activation energy 82.4 ± 0.8 kcal/mol   reaction energy 12.7 ± 0.8 kcal/mol
* CCC.CNC(C)(C#N)C=O, activation energy 94.5 ± 0.8 kcal/mol   reaction energy 19.3 ± 0.8 kcal/mol
* CCCC=O.CNC(C)C#N, activation energy 95.0 ± 0.8 kcal/mol   reaction energy 16.8 ± 0.8 kcal/mol
* CN[C@]1(C)C(=N)[C@@H](C)C[C@H]1O, activation energy 98.1 ± 0.8 kcal/mol   reaction energy 2.4 ± 0.8 kcal/mol

* * *

Reactions of CCC(C)=C1CCCC1
* C.C=C(C)C1=CCCC1, activation energy 80.3 ± 0.4 kcal/mol   reaction energy 14.7 ± 0.4 kcal/mol  (loss of methane)

* * *

Reactions of C/N=C/[C@@H](C)[C@@H](C)[C@@H](C)[SiH3]
* C[C@@H]1[C@H](C)CN(C)[SiH2][C@@H]1C, activation energy 50.3 ± 0.7 kcal/mol   reaction energy -32.4 ± 0.7 kcal/mol

* * *

Reactions of N=CC1(O)CCNC1
* C=NCC/C(O)=C\N, activation energy 56.5 ± 0.6 kcal/mol   reaction energy 16.8 ± 0.6 kcal/mol
* N=CC1=CCNC1.O, activation energy 74.5 ± 0.6 kcal/mol   reaction energy 14.8 ± 0.6 kcal/mol  (loss of water)
* N=CC1=CNCC1.O, activation energy 80.1 ± 0.6 kcal/mol   reaction energy 6.5 ± 0.6 kcal/mol  (loss of water)
* N=C=C1CCNC1.O, activation energy 89.1 ± 0.6 kcal/mol   reaction energy 24.4 ± 0.6 kcal/mol  (loss of water)
* CNCCC(=O)C=N, activation energy 92.5 ± 0.6 kcal/mol   reaction energy 8.3 ± 0.6 kcal/mol
* N[C@@H]1N2CC[C@@]1(O)C2, activation energy 97.3 ± 0.6 kcal/mol   reaction energy 20.4 ± 0.6 kcal/mol

* * *

Reactions of C/C(=C\Cl)CC(C)O
* C=C(C)CCl.CC=O, activation energy 46.1 ± 0.6 kcal/mol   reaction energy 16.0 ± 0.6 kcal/mol  (loss of acetaldehyde)
* C=C(C)CCl.C=CO, activation energy 63.0 ± 0.6 kcal/mol   reaction energy 25.3 ± 0.6 kcal/mol
* C[C@@H]1C[C@](C)(CCl)O1, activation energy 68.4 ± 0.6 kcal/mol   reaction energy 5.7 ± 0.6 kcal/mol
* C=CC/C(C)=C/Cl.O, activation energy 72.3 ± 0.6 kcal/mol   reaction energy 16.4 ± 0.6 kcal/mol  (loss of water)
* C/C=C/C(C)=C/Cl.O, activation energy 72.5 ± 0.6 kcal/mol   reaction energy 10.5 ± 0.6 kcal/mol  (loss of water)

* * *

Reactions of S=C1OCC2C=C2O1
* C=CC=C=O.O=C=S, activation energy 16.2 ± 0.6 kcal/mol   reaction energy -67.4 ± 0.6 kcal/mol
* S=C1O[C]C=CCO1, activation energy 31.4 ± 0.6 kcal/mol   reaction energy 6.2 ± 0.6 kcal/mol  (ring opening)
* C#CC1COC(=O)S1, activation energy 49.8 ± 0.6 kcal/mol   reaction energy -55.6 ± 0.6 kcal/mol

* * *

Reactions of COCC#[NH+]
* C=C=[NH2+].C=O, activation energy 42.7 ± 0.4 kcal/mol   reaction energy 4.4 ± 0.4 kcal/mol  (loss of formaldehyde)
* C[OH+]CC#N, activation energy 52.6 ± 0.4 kcal/mol   reaction energy 9.0 ± 0.4 kcal/mol  ([1,4] hydrogen shift)
* C=O.CC#[NH+], activation energy 67.7 ± 0.4 kcal/mol   reaction energy -11.9 ± 0.3 kcal/mol  (loss of formaldehyde)

* * *

Reactions of C/C=C1\NC1(C)N=S
* C/C=C1\NSN=C1C, activation energy 14.0 ± 2.1 kcal/mol   reaction energy -52.9 ± 2.1 kcal/mol  ([1,3] shift of a group)
* CC#[N+][S-].CC=C=N, activation energy 26.4 ± 2.1 kcal/mol   reaction energy -6.8 ± 2.1 kcal/mol  (retro-[2+1] cycloaddition)